Loss of acetone, calculated (gas phase, electronic energies; products apart; closed-shell steps only; ±0.6 kcal/mol)

(barrier, reaction energy; kcal/mol)
C/C(O)=C(/Cl)SC(C)(C)O | CC(C)=O.CC(O)C(=S)Cl | 38.4 | 15.4
COC(C)OC(C)(C)O | CC(C)=O.COC(C)O | 44.9 | 7.6
C/C(F)=N\C(C)(C)O | CC(=N)F.CC(C)=O | 46.6 | 5.4
C/C(O)=C(/Cl)SC(C)(C)O | C/C(O)=C(\S)Cl.CC(C)=O | 47.1 | 12.7
CO/C(C)=C/C(C)(C)O | C=C(C)OC.CC(C)=O | 71.3 | 7.7